Lowest calculated barriers found (electronic energies, gas phase; products apart, ions in contact; closed-shell steps only; machine-learned potential)

**C/C=C(\O)N(C=C=S)CC**

| product | reaction energy (kcal/mol) | barrier (kcal/mol) |
|---|---|---|
| C/C=C([O-])/[N+](=C\C=S)CC | 1 ± 2 | 27 ± 2 |
| C/C=C1\OC(S)=CN1CC | -18 ± 1 | 36 ± 1 |
| CCC(=O)N(C=C=S)CC | -26 ± 1 | 47 ± 1 |
| C/C=C(O)/N=C\C=S.C=C | 13 ± 1 | 59 ± 1 |

**C=C(Cl)C1CNO[SiH2]C1**

| product | reaction energy (kcal/mol) | barrier (kcal/mol) |
|---|---|---|
| C=C(Cl)[C@@H]1CN[Si@@H](O)C1 | -68 ± 1 | 48 ± 1 |
| C=C(Cl)C1C[NH2+]O[SiH-]C1 | 48 ± 1 | 61 ± 1 |
| C=C(Cl)C(C=N)C[SiH2]O | -35 ± 1 | 62 ± 1 |
| C=C=C1CNO[SiH2]C1.Cl | 30 ± 1 | 71 ± 1 |

**C/C(=C\CN)N(C)C**

| product | reaction energy (kcal/mol) | barrier (kcal/mol) |
|---|---|---|
| C=CC(=C)N(C)C.N | 12 ± 1 | 53 ± 1 |
| CN(C)C1(C)CCN1 | 7 ± 1 | 71 ± 1 |

**COC[C@@H](O)[C@@H](O)CCC(C)=O**

| product | reaction energy (kcal/mol) | barrier (kcal/mol) |
|---|---|---|
| CC[C@H](OC(C)=O)[C@H](O)COC | -9 ± 1 | 85 ± 1 |
| CCC(C)=O.COCC(O)C=O | 18 ± 1 | 92 ± 1 |
| CC(=O)CCC=O.COCCO | 18 ± 1 | 96 ± 1 |
| C.CC(=O)CC[C@H](O)[C@H](O)C=O | -1 ± 1 | 96 ± 2 |
| CC(=O)CCCO.COCC=O | 22 ± 1 | 98 ± 1 |
| CC(=O)CCC(O)C=O.COC | 18 ± 1 | 104 ± 1 |

**C/N=C/[C@@](Cl)(OC)[C@@H](C)O**

| product | reaction energy (kcal/mol) | barrier (kcal/mol) |
|---|---|---|
| CN=C=C(OC)C(C)O.Cl | 33 ± 1 | 47 ± 1 |
| CN[C@H]1O[C@H](C)[C@]1(Cl)OC | 7 ± 1 | 52 ± 1 |
| C=CC(Cl)(/C=N/C)OC.O | 19 ± 1 | 76 ± 1 |
| C/N=C/C(Cl)=C(\C)O.CO | 11 ± 1 | 87 ± 1 |
| C=N/C=C(/Cl)C(C)O.CO | 20 ± 1 | 94 ± 1 |
| C.C/N=C/C(Cl)(C=O)OC | 19 ± 1 | 96 ± 1 |
| C/N=C/C(Cl)OC.CC=O | 17 ± 1 | 97 ± 1 |

**CC(=S)C1=C=CO1**

| product | reaction energy (kcal/mol) | barrier (kcal/mol) |
|---|---|---|
| CC(=S)C#CC=O | -75 ± 2 | 9 ± 2 |

**O=C([O-])CC(=O)[N+](=O)[O-]**

| product | reaction energy (kcal/mol) | barrier (kcal/mol) |
|---|---|---|
| C=C([O-])[N+](=O)[O-].O=C=O | 2 ± 1 | 8 ± 1 |
| O=C1CC(=O)O1.O=N[O-] | 7 ± 1 | 10 ± 1 |
| O=NOC(=O)CC(=O)[O-] | -5 ± 1 | 25 ± 1 |
| O=C(/C=C(/[O-])O)[N+](=O)[O-] | -13 ± 1 | 35 ± 1 |

**C[C@@H](O)[C@@H](O)CCl**

| product | reaction energy (kcal/mol) | barrier (kcal/mol) |
|---|---|---|
| C[C@@H](O)[C@H](Cl)CO | 2 ± 1 | 61 ± 1 |
| C=C(O)C(C)O.Cl | 17 ± 1 | 67 ± 1 |
| CC(O)/C=C\Cl.O | 17 ± 1 | 72 ± 1 |
| C=CC(O)CCl.O | 18 ± 1 | 74 ± 1 |
| C/C=C(\O)CCl.O | 12 ± 1 | 74 ± 1 |
| CC(O)C=O.CCl | 17 ± 1 | 95 ± 1 |